Isomers, calculated energies in kJ/mol (gas phase, electronic energies; best shapes found; ±2 kJ/mol)

CP(C)O[N+](=O)/C=C\O < CP(C)/C(=C/O)[N+](=O)O < CP(C)C(C=[OH+])[N+](=O)[O-] < CP(C)C(C=O)[N+](=O)O
0, 50, 69, 78

---

C=C1NCOC1NC < C=NCC(=C)NCO < CC1=NCON(C)C1 < C=C1CN(C)OCN1 < C=NOCNC(=C)C < C=NC(=C)C[NH+](C)[O-]
0, 23, 91, 129, 136, 244

---

N[C@]1(Cl)C(=O)C(F)=C[C@@H]1O < N/C(Cl)=C(O)/C(F)=C\C=O < C=C(F)C(=O)C(N)(Cl)C=O < N[C@]1(Cl)C(=O)[C@@H](F)[C@@H]2O[C@@H]21 < O=C1[C@@]2(Cl)N[C@]1(F)C[C@@H]2O
0, 57, 62, 72, 92

---

CN/C=C(\C)C=N < C=CCN/C=N/C < C=C(C=N)CNC < C=C1CNC1NC < CN[C@H]1N2C[C@]12C
0, 26, 38, 106, 152

---

C=N/C(=C/C)CS < CCC/N=C1/CS1 < C=N/C(=C\C)CS ≈ CC1CN=C1CS < CC1CN/C1=C/S
0, 2, 3, 3, 14

---

Cc1nn(C)sn(C)[nH]1 < C=C1NN(C)SN(C)N1 < Cc1nn(C)[sH+]n(C)[n-]1
0, 108, 182

---

C=C(N[SiH3])/C(C)=C/O < C=C(CO)C(=C)N[SiH3] < C=C1N([SiH3])C1(C)CO ≈ CC1(CO)C/C1=N\[SiH3] < CC1(CO)C/C1=N/[SiH3]
0, 22, 104, 104, 108

---

C=C/C(C=C=N)=C\C < C=C/C(C#CN)=C\C < C=CC(=C=C=N)CC < C/C=C1/C(=C=N)C1C
0, 45, 46, 104

---

NC[C@]1(SN)CCC[C@@H]1O < C[C@H]1C[C@](CO)(SN)CN1 < NCC1(CO)CCCNS1 < NCC1(SN)CCCOC1 < C=CCC(CN)(CO)SN
0, 18, 22, 30, 73

---

C/C(O)=C(\N=O)C(=O)O < C=C(O)C(N=O)C(=O)O < C=C(O)C(N=O)=C(O)O
0, 73, 112